Lowest calculated barriers found (gas phase, electronic energies; products apart; closed-shell steps only; ±0.02 eV)

CC(NS)C(C)(C)O

| product | barrier (eV) | reaction energy (eV) |
|---|---|---|
| C=C(C)C(C)NS.O | 2.90 | 0.73 |
| CC(C)=C(C)NS.O | 3.08 | 0.59 |
| CC(C)=O.CCNS | 3.97 | 0.53 |